Calculated reactions, lowest barriers found (electronic energies, gas phase; products apart; closed-shell steps only; ±0.6 kcal/mol)

From CCC/C(F)=C/OC
- CCCC(F)[C]OC: activation energy 59.7 kcal/mol, ΔE 38.9 kcal/mol  ([1,2] hydrogen shift)
- C=C.C=C(F)COC: activation energy 62.5 kcal/mol, ΔE 26.6 kcal/mol  (loss of ethylene)
- CCC=C=COC.F: activation energy 74.1 kcal/mol, ΔE 22.7 kcal/mol  (loss of hydrogen fluoride)